Calculated reaction path (gas phase, electronic energies; machine-learned potential, ±0.6 kcal/mol)

C/C(=C/O)C(O)ON → C/C(C=O)=C/O.NO

Reactant (Å):
C -0.82 1.91 -0.76
C -0.50 0.73 0.10
C -0.88 0.70 1.39
O -0.68 -0.27 2.31
C 0.29 -0.35 -0.59
O 1.61 0.06 -0.85
O 0.27 -1.52 0.20
N 0.81 -2.59 -0.60
H 0.08 2.36 -1.18
H -1.46 1.63 -1.60
H -1.34 2.68 -0.19
H -1.41 1.54 1.81
H -0.27 -1.02 1.86
H -0.13 -0.59 -1.57
H 1.92 0.52 -0.07
H 0.41 -3.41 -0.16
H 1.80 -2.60 -0.39

Transition state (Å), 33.8 kcal/mol above it:
C -1.12 1.87 -0.94
C -0.30 0.95 -0.09
C -0.39 0.86 1.28
O 0.17 -0.11 1.94
C 0.55 -0.05 -0.68
O 1.79 -0.24 -0.22
O -0.27 -1.53 -0.08
N 0.57 -2.69 -0.24
H -0.51 2.49 -1.60
H -1.83 1.32 -1.57
H -1.70 2.53 -0.31
H -0.99 1.59 1.83
H -0.15 -1.17 0.89
H 0.48 -0.25 -1.75
H 1.76 0.02 0.71
H 0.17 -3.38 0.38
H 1.47 -2.42 0.16

Product (Å), at +4.3 kcal/mol:
C -0.89 2.05 -1.05
C -0.04 1.15 -0.21
C -0.43 0.86 1.15
O 0.20 0.12 1.91
C 1.08 0.56 -0.69
O 1.87 -0.26 -0.00
O -0.97 -2.28 0.48
N 0.06 -3.01 -0.18
H -0.45 2.19 -2.04
H -1.89 1.63 -1.19
H -1.00 3.04 -0.60
H -1.35 1.34 1.51
H -0.58 -1.88 1.27
H 1.41 0.71 -1.71
H 1.48 -0.29 0.91
H 0.34 -3.75 0.45
H 0.85 -2.39 -0.28

Changing bonds at start, saddle and product (Å; atoms numbered as listed): O4-H13 0.97, 1.52, 2.24; C5-O7 1.41, 1.80, 3.69; O7-H13 1.82, 1.04, 0.96